Isomers, calculated energies in kcal/mol (gas phase, no zero-point energy; best shapes found; from a machine-learned potential, ±0.6 kcal/mol)

isomer,energy
C[Si](C)(C)CC1CS1,0
C[Si](C)(C)C/C=C\S,1
C[Si](C)(C)/C=C/CS,3

---

isomer,energy
O=CCc1cccc(CC(=O)O)c1,0
O=C(O)Cc1cccc(/C=C\O)c1,5
O=C/C=C1/C=CC=C(CC(=O)O)C1,23

---

isomer,energy
C[C@@H]1[C@H](CN)[C@H]2CS[C@@H]1O2,0
CC/C(=C/CSC=O)CN,9
C=C([C@@H]1CSCO1)[C@@H](C)N,15
C/C=C(/CN)C1CSCO1,17
C/C=C(\C=C\SCO)CN,23
C=C/C(=C/CSCO)CN,26
C=C/C(=C/OCSC)CN,32

---

isomer,energy
NOCC1C=CC[SiH2]S1,0
[SiH3][C@@H]1C[C@H]2NOC[C@H]2S1,8
NOC[C@@H]1C=C[C@@H]([SiH3])S1,22
NOC/C(S)=C/C=C\[SiH3],36
NOCC(=S)C/C=C\[SiH3],38

---

isomer,energy
C/C=C/C(=O)CCC,0
C/C=C(/C=O)CCC,2
CCC[C@@]12O[C@@H]1[C@@H]2C,59

---

isomer,energy
CC#CCC[NH+](C)C=O,0
CC#C/C=[N+](/C)COC,5
C=[N+](CC#CC)COC,14
CC#CC1C[NH+]1COC,22

---

isomer,energy
C=C1CNC/C1=C\F,0
C=NCC(F)C#CC,23
C=NCC(C)=C=CF,27
CC12CN1C/C2=C/F,29

---

isomer,energy
CC1=CC(O)(CF)CN1,0
CC#CC(O)(CN)CF,29
CC(O)=C=C(CN)CF,30
CC(=C=C(O)CF)CN,33
C/C=C1/OC1(CN)CF,37

---

isomer,energy
C/N=C1\CC(=N)CCO1,0
C/N=C1/CO/C(=N/C)C1,5
C/N=C1\CC2(CN2)CO1,18
C/N=C(\C)OCC1=NC1,37
CN=C=CC1(CO)CN1,41

---

isomer,energy
C=C(F)C(=S)CO,0
OCC1=C(F)CS1,8
F[C@@H]1CS[C@]12CO2,13
OCC1=C(CF)S1,35